Computed activation energies (gas phase, electronic energies; relative to separate molecules; machine-learned potential, ±0.6 kcal/mol)

Reactions of COC(=O)C1=CCC1.F

| product | barrier (kcal/mol) | kind |
|---|---|---|
| COC(O)(F)C1=CCC1 | 32 | addition |
| CO.O=C(F)C1=CCC1 | 39 |  |
| COC(=O)[C@H]1CC[C@@H]1F | 46 | addition |
| COC(=O)C1(F)CCC1 | 50 | addition |


Reactions of F.FC1=CCC1

| product | barrier (kcal/mol) | kind |
|---|---|---|
| FC1(F)CCC1 | 44 | addition |
| F[C@H]1CC[C@@H]1F | 54 | addition |
| C=C(F)CCF | 77 |  |


Reactions of F.FC(F)(F)OC1=CCC1

| product | barrier (kcal/mol) | kind |
|---|---|---|
| FC(F)(F)OC1(F)CCC1 | 43 | addition |
| F[C@H]1CC[C@@H]1OC(F)(F)F | 53 | addition |
| FC1=CCC1.OC(F)(F)F | 60 |  |
| CC/C=C(\F)OC(F)(F)F | 87 |  |
| CC/C(=C\F)OC(F)(F)F | 90 |  |


Reactions of F.[SiH3]C1=CCC1

| product | barrier (kcal/mol) | kind |
|---|---|---|
| F[SiH2]C1=CCC1.[H][H] | 31 |  |
| C1=CCC1.F[SiH3] | 35 |  |
| F[SiH2]C1CCC1 | 40 |  |
| F[C@H]1CC[C@@H]1[SiH3] | 44 | addition |
| CC/C([SiH3])=C\F | 80 |  |